Computed barriers and reaction energies (electronic energies, gas phase; reactants and products apart)

CC(C)=[C:1]=C=[C:2](C=O)[P:3](C)[NH2:4]>>CC(C)=[CH:1]C#[C:2]C=O.C[P:3]=[NH:4]
broken C2–P3, N4–H5; formed C1–H5
barrier 154 ± 3 kJ/mol, energy change 129 ± 3 kJ/mol

CC(C)=C=C=[C:1](C=O)[P:2](C)[NH2:3]>>CC(C)=C=C=[CH:1]C=O.C[P:2]=[NH:3]
broken C1–P2, N3–H4; formed C1–H4
barrier 345 ± 3 kJ/mol, energy change 161 ± 3 kJ/mol

CP[C@@]1(C#[NH+:2])[BH2-][C@@H]1[O:1]C>>CP[C@@]1(C#[N:2])[BH2-][C@@H]1[OH+:1]C
broken N2–H3; formed O1–H3
barrier 107 ± 3 kJ/mol, energy change 63 ± 3 kJ/mol

CO[C@@H]1[C@](PC)([C:2]#[NH+:3])[BH2-:1]1>>COC1C2(PC)[BH-:1]1[C:2]2=[NH2+:3]
broken B1–H4; formed B1–C2, N3–H4
barrier 246 ± 3 kJ/mol, energy change -73 ± 3 kJ/mol

CO[C@H]1[BH2-:1][C@@:2]1(PC)[C:3]#[NH+]>>COC1[BH-:1]([C:3]#[NH+])[CH:2]1PC
broken B1–H4, C2–C3; formed B1–C3, C2–H4
barrier 265 ± 3 kJ/mol, energy change -27 ± 3 kJ/mol

NC(/C(F)=C\C1=[CH:2][S:3]1)=[O:1]>>[NH2+]=c1c(F)cc([S-:3])[cH:2][o:1]1
broken C2–S3; formed O1–C2
barrier 59 ± 3 kJ/mol, energy change -58 ± 3 kJ/mol

O=C(/C(F)=C\C1=[CH:2][S:3]1)[NH2:1]>>O=C1C(F)=CC([S-:3])=[CH:2][NH2+:1]1
broken C2–S3; formed N1–C2
barrier 112 ± 3 kJ/mol, energy change 18 ± 3 kJ/mol

NC(=O)/C(F)=C\[C:1]1=[CH:2][S:3]1>>NC(=O)/C(F)=C\[CH:1]=[C:2]=[S:3]
broken C1–S3, C2–H4; formed C1–H4
barrier 120 ± 9 kJ/mol, energy change -127 ± 3 kJ/mol

O=C(/C(F)=C\[C:2]1=C[S:3]1)[NH2:1]>>O=C1C(F)=C/[C:2](=C/[S-:3])[NH2+:1]1
broken C2–S3; formed N1–C2
barrier 127 ± 9 kJ/mol, energy change -70 ± 3 kJ/mol

FC1(F)ON[PH:1]1.S=c1o[cH:2][cH:3]s1>>FC1(F)ON[P:1]1[CH:2]1OC(=S)S[CH2:3]1
broken P1–H4; formed P1–C2, H4–C3
barrier 132 ± 4 kJ/mol, energy change -91 ± 4 kJ/mol

FC1(F)ON[PH:1]1.S=c1o[cH:2][cH:3]s1>>FC1(F)ON[P:1]1[CH:3]1SC(=S)O[CH2:2]1
broken P1–H4; formed P1–C3, H4–C2
barrier 140 ± 4 kJ/mol, energy change -102 ± 4 kJ/mol

F[C:1]1(F)ON[PH:2]1.c1cs[c:4](=[S:3])o1>>F[C:1]1(F)ON[PH:2][S:3][C:4]12OC=CS2
broken C1–P2; formed C1–C4, P2–S3
barrier 188 ± 4 kJ/mol, energy change -144 ± 4 kJ/mol